Easiest reactions found, calculated (gas phase, no zero-point energy; products apart; closed-shell steps only; machine-learned potential)

CN(C)CO[N+](=O)[O-]
* CN(C)C=O.O=NO, activation energy 41.4 ± 0.6 kcal/mol, ΔE = -37.1 ± 0.6 kcal/mol
* C=[N+](C)CON([O-])O, activation energy 60.7 ± 2.1 kcal/mol, ΔE = 59.1 ± 2.1 kcal/mol  ([1,6] hydrogen shift)

---

O=[N+]([O-])OC[SiH3]
* O=NOCO[SiH3], activation energy 32.6 ± 0.4 kcal/mol, ΔE = -52.5 ± 0.4 kcal/mol
* C=O.O=NO[SiH3], activation energy 38.5 ± 0.4 kcal/mol, ΔE = -33.2 ± 0.4 kcal/mol  (loss of formaldehyde)
* O=C[SiH3].O=NO, activation energy 44.2 ± 0.4 kcal/mol, ΔE = -11.1 ± 0.4 kcal/mol

---

O=[N+]([O-])OCCl
* C=O.O=[N+]([O-])Cl, activation energy 40.8 ± 0.4 kcal/mol, ΔE = 13.6 ± 0.4 kcal/mol  (loss of formaldehyde)
* O=CCl.O=NO, activation energy 41.1 ± 0.4 kcal/mol, ΔE = -26.2 ± 0.4 kcal/mol
* C=O.O=NOCl, activation energy 49.3 ± 0.5 kcal/mol, ΔE = 28.2 ± 0.4 kcal/mol  (loss of formaldehyde)

---

O=[N+]([O-])OCC1CO1
* O=CC1CO1.O=NO, activation energy 44.7 ± 0.6 kcal/mol, ΔE = -18.9 ± 0.6 kcal/mol
* C=C1CO1.O=[N+]([O-])O, activation energy 62.2 ± 0.6 kcal/mol, ΔE = 21.7 ± 0.6 kcal/mol
* C=O.O=NOC1CO1, activation energy 62.5 ± 2.1 kcal/mol, ΔE = -6.7 ± 0.6 kcal/mol  (loss of formaldehyde)
* CC(=O)CO[N+](=O)[O-], activation energy 64.6 ± 2.1 kcal/mol, ΔE = -27.9 ± 0.6 kcal/mol

---

COC(=O)CO[N+](=O)[O-]
* COC(=O)C=O.O=NO, activation energy 44.0 ± 0.7 kcal/mol, ΔE = -13.8 ± 0.6 kcal/mol
* C=O.CO[N+](=O)[O-].[C-]#[O+], activation energy 80.4 ± 0.6 kcal/mol, ΔE = 33.0 ± 0.6 kcal/mol
* CO[N+](=O)OCC(=O)[O-], activation energy 91.2 ± 0.6 kcal/mol, ΔE = 45.3 ± 0.6 kcal/mol  ([1,6] shift of a group)

---

O=[N+]([O-])OCOc1ccccc1
* O=COc1ccccc1.O=NO, activation energy 42.0 ± 0.9 kcal/mol, ΔE = -34.0 ± 0.8 kcal/mol
* C=O.O=[N+]([O-])Oc1ccccc1, activation energy 47.9 ± 0.8 kcal/mol, ΔE = 15.8 ± 0.8 kcal/mol  (loss of formaldehyde)

---

O=[N+]([O-])OCc1cccs1
* O=Cc1cccs1.O=NO, activation energy 42.6 ± 0.7 kcal/mol, ΔE = -22.8 ± 0.7 kcal/mol
* O=NOCC1=CC=CS1=O, activation energy 71.8 ± 0.7 kcal/mol, ΔE = 13.7 ± 0.7 kcal/mol  ([1,5] shift of a group)

---

C#CCO[N+](=O)[O-]
* C=C=CO[N+](=O)[O-], activation energy 43.2 ± 0.5 kcal/mol, ΔE = 0.8 ± 0.5 kcal/mol  ([3,3] sigmatropic shift)
* C#CC=O.O=NO, activation energy 43.9 ± 0.5 kcal/mol, ΔE = -17.9 ± 0.5 kcal/mol

---

NCO[N+](=O)[O-]
* C=N.O=[N+]([O-])O, activation energy 24.3 ± 0.4 kcal/mol, ΔE = 21.5 ± 0.4 kcal/mol
* NC=O.O=NO, activation energy 47.5 ± 0.4 kcal/mol, ΔE = -31.5 ± 0.4 kcal/mol

---

O=[N+]([O-])OCB(O)O
* C=O.O=NOB(O)O, activation energy 37.2 ± 0.6 kcal/mol, ΔE = -29.7 ± 0.6 kcal/mol  (loss of formaldehyde)
* O=CB(O)O.O=NO, activation energy 45.8 ± 0.6 kcal/mol, ΔE = -12.5 ± 0.6 kcal/mol
* [O-][N+]1(O)OCB(O)O1, activation energy 59.1 ± 0.6 kcal/mol, ΔE = 48.6 ± 0.6 kcal/mol
* O=[N+]([O-])OB(O)CO, activation energy 62.5 ± 0.6 kcal/mol, ΔE = 12.5 ± 0.6 kcal/mol
* O=NOCB(O)OO, activation energy 79.5 ± 0.6 kcal/mol, ΔE = 41.4 ± 0.6 kcal/mol

---

O=[N+]([O-])OCOC(F)(F)F
* O=COC(F)(F)F.O=NO, activation energy 41.7 ± 0.7 kcal/mol, ΔE = -30.7 ± 0.7 kcal/mol
* C=O.O=[N+]([O-])OC(F)(F)F, activation energy 48.9 ± 0.8 kcal/mol, ΔE = 23.4 ± 0.7 kcal/mol  (loss of formaldehyde)

---

CC(=O)CO[N+](=O)[O-]
* CC(=O)C=O.O=NO, activation energy 41.8 ± 0.6 kcal/mol, ΔE = -16.6 ± 0.6 kcal/mol